Calculated relative energies of isomers, kJ/mol (gas phase, no zero-point energy; best shapes found; from a machine-learned potential, ±2 kJ/mol)

S=C1CN=CCS1  0
SC1=CN=CCS1  6
S=CC1N=CCS1  24
[SH+]=C1C[N-]C=CS1  114
S=C/C=N\CC=S  125
S=C=C/N=C\CS  125
S=C1CN[C]CS1  134